[R]NC(=O)NC(F)F ([1,3] hydrogen shift): computed barriers against R (gas phase, no zero-point energy; closed-shell steps only; lowest routes found; ±0.6 kcal/mol)

R = chloro: O=C(NCl)NC(F)F → O/C(=N/Cl)NC(F)F

barrier, kcal/mol
O=C(NCl)NC(F)F → O/C(=N/Cl)NC(F)F: 42.0
O=C(NC(F)F)NC(F)(F)F → O/C(=N/C(F)(F)F)NC(F)F: 42.8
CONC(=O)NC(F)F → CO/N=C(/O)NC(F)F: 47.2
NC(=O)NC(F)F → N=C(O)NC(F)F: 48.1
NCNC(=O)NC(F)F → NC/N=C(/O)NC(F)F: 51.3